Calculated reaction energies (gas phase, no zero-point energy; ±1.5 kJ/mol)

{
  "reactant": "C=C=C1CCCCC1=C",
  "reactions_kj_mol": [
    {
      "product": "C#CC1=C(C)CCCC1",
      "reaction_energy": -16,
      "type": "[1,5] hydrogen shift"
    },
    {
      "product": "C=CCC(=C)C(=C)C=C",
      "reaction_energy": 39
    },
    {
      "product": "C=C=C1CC[C@@H]2C[C@]12C",
      "reaction_energy": 32
    }
  ]
}